Partners for c1ccncc1: lowest computed barriers found (gas phase, electronic energies; reactants and products apart; machine-learned potential, ±3 kJ/mol)

- formaldehyde oxide → C1=CC2OOCN2C=C1 (barrier -11 kJ/mol, reaction energy -129 kJ/mol)
- hydrogen chloride → ClC1C=CC=CN1 (barrier 46 kJ/mol, reaction energy 28 kJ/mol)
- formic acid → O=COC1C=CC=CN1 (barrier 59 kJ/mol, reaction energy 35 kJ/mol)
- methylborane → CBC1C=NC=CC1 (barrier 63 kJ/mol, reaction energy -2 kJ/mol)
- formonitrile oxide → C1=CC2ON=CN2C=C1 (barrier 69 kJ/mol, reaction energy -55 kJ/mol)
- methylenetrimethylphosphorane → CP1(C)(C)CC2C=CC=CN21 (barrier 71 kJ/mol, reaction energy 11 kJ/mol)
- nitrone → CN1C[C@@H]2C=NC=C[C@@H]2O1 (barrier 100 kJ/mol, reaction energy 6 kJ/mol)
- dimethylborane → CB(C)C1C=CN=CC1 (barrier 107 kJ/mol, reaction energy 4 kJ/mol)
- hydrogen fluoride → FC1C=CC=CN1 (barrier 134 kJ/mol, reaction energy 38 kJ/mol)
- methyl vinyl ether → CO[C@@H]1C[C@@H]2C=C[C@H]1C=N2 (barrier 134 kJ/mol, reaction energy -8 kJ/mol)
- 1-methoxybutadiene → CO/C=C/[C@@H]1C[C@H]2C=C[C@@H]1N=C2 (barrier 142 kJ/mol, reaction energy 7 kJ/mol)
- furan → C1=C[C@@H]2[C@H](O1)[C@@H]1C=C[C@H]2N=C1 (barrier 156 kJ/mol, reaction energy 39 kJ/mol)
- imidazole → C1=C[C@@H]2N=C[C@H]1[C@H]1N=CN[C@H]12 (barrier 163 kJ/mol, reaction energy 50 kJ/mol)
- pyrrole → C1=C[C@@H]2[C@H](N=C1)[C@H]1C=C[C@@H]2N1 (barrier 172 kJ/mol, reaction energy 113 kJ/mol)
- silane → [SiH3]C1C=CCN=C1 (barrier 179 kJ/mol, reaction energy 11 kJ/mol)
- boron trifluoride → F.FB(F)c1cccnc1 (barrier 225 kJ/mol, reaction energy 114 kJ/mol)